Reactions found by calculation (gas phase, electronic energies; products apart; closed-shell steps only; machine-learned potential, ±0.7 kcal/mol)

CB(S)[CH:1](C(C)C)[N:2](C)[OH:3]>>CB(S)/[C:1](C(C)C)=[N:2]\C.[OH2:3]
broken C1–H4, N2–O3; formed O3–H4
barrier 59.5 kcal/mol, reaction energy -24.4 kcal/mol

CB(S)[CH:1](C(C)C)[N:2](C)[OH:3]>>CB(S)/[C:1](C(C)C)=[N:2]/C.[OH2:3]
broken C1–H4, N2–O3; formed O3–H4
barrier 60.4 kcal/mol, reaction energy -23.1 kcal/mol